Calculated reactions (electronic energies, gas phase; products apart)

reactant: CN1CCOC2=C1[C:1](=O)[NH:2]2
product: CN1CCOC(=[NH:2])C1=[C:1]=O
bonds: broken C1–N2
barrier: 8 ± 1 kcal/mol
reaction energy: -9 ± 1 kcal/mol

reactant: CN1CCO[C:1]2=C1C(=O)[NH:2]2
product: C[N+]1=C2C([O-])=[N:2][CH:1]2OCC1
bonds: broken N2–H3; formed C1–H3
barrier: 55 ± 1 kcal/mol
reaction energy: 3 ± 1 kcal/mol

reactant: CC[C:1](C(C)(C)C)([CH3:2])[Cl:3]
product: CC[C:1](C(C)(C)C)=[CH2:2].[ClH:3]
bonds: broken C1–Cl3, C2–H4; formed Cl3–H4
barrier: 45 ± 1 kcal/mol
reaction energy: 20 ± 1 kcal/mol

reactant: CC(C)(C)[C:2](C)([CH2:1]C)[Cl:3]
product: CC(C)(C)/[C:2](C)=[CH:1]/C.[ClH:3]
bonds: broken C1–H4, C2–Cl3; formed Cl3–H4
barrier: 46 ± 1 kcal/mol
reaction energy: 19 ± 1 kcal/mol

reactant: CC(C)(C)[C:3](C)([CH2:2][CH3:1])[Cl:4]
product: CC(C)(C)[C:3](C)([CH3:1])[CH2:2][Cl:4]
bonds: broken C1–C2, C3–Cl4; formed C1–C3, C2–Cl4
barrier: 64 ± 1 kcal/mol
reaction energy: 3 ± 1 kcal/mol

reactant: CC(C)(C)[C:3](C)(Cl)[CH2:2][CH3:1]
product: CC(C)(C)[CH:3](C)Cl.[CH2:1]=[CH2:2]
bonds: broken C1–H4, C2–C3; formed C3–H4
barrier: 111 ± 1 kcal/mol
reaction energy: 25 ± 1 kcal/mol

reactant: CC(CC/[CH:2]=[N:1]/C)[NH2:3]
product: C[C@H]1CC[C@@H:2]([NH:1]C)[NH:3]1
bonds: broken N3–H4; formed N1–H4, C2–N3
barrier: 50 ± 1 kcal/mol
reaction energy: -7 ± 1 kcal/mol

reactant: CC(N)C[CH2:2]/C=[N:1]/C
product: CC(N)C/[CH:2]=C/[NH:1]C
bonds: broken C2–H3; formed N1–H3
barrier: 69 ± 1 kcal/mol
reaction energy: 3 ± 1 kcal/mol

reactant: C/N=C/CC[CH:1]([CH3:2])[NH2:3]
product: C/N=C/CC[CH:1]=[CH2:2].[NH3:3]
bonds: broken C1–N3, C2–H4; formed N3–H4
barrier: 73 ± 1 kcal/mol
reaction energy: 17 ± 1 kcal/mol

reactant: C/N=C/C[CH2:1][CH:2](C)[NH2:3]
product: C/N=C/C/[CH:1]=[CH:2]\C.[NH3:3]
bonds: broken C1–H4, C2–N3; formed N3–H4
barrier: 75 ± 1 kcal/mol
reaction energy: 16 ± 1 kcal/mol

reactant: C/N=C/CC[CH:1]([CH3:2])[NH2:3]
product: C/N=C/CC[CH:1]=[NH:3].[CH4:2]
bonds: broken C1–C2, N3–H4; formed C2–H4
barrier: 86 ± 2 kcal/mol
reaction energy: 16 ± 1 kcal/mol

reactant: FC1=N[NH:1][O:2]1
product: FC(N=[NH:1])=[O:2]
bonds: broken N1–O2
barrier: 16 ± 1 kcal/mol
reaction energy: -47 ± 1 kcal/mol

reactant: FC1=[N:1][NH:2]O1
product: FC1=[NH+:1][N-:2]O1
bonds: broken N2–H3; formed N1–H3
barrier: 54 ± 1 kcal/mol
reaction energy: 25 ± 1 kcal/mol

reactant: O1[C:2]([F:1])=[N:3][NH:4]1
product: O1/[C:2](=[N:3]\[F:1])[NH:4]1
bonds: broken F1–C2, N3–N4; formed F1–N3, C2–N4
barrier: 99 ± 1 kcal/mol
reaction energy: 40 ± 1 kcal/mol